Calculated reaction path (gas phase, no zero-point energy; ±0.7 kcal/mol)

C=NC(Cl)(OC)C(=C)SS → C=C(SS)/C(Cl)=N\C.C=O (loss of formaldehyde)

Start (Å)
C 0.655 -1.642 0.840
N -0.442 -1.076 0.541
C -0.409 0.188 -0.171
Cl -1.469 -0.095 -1.636
O -0.965 1.171 0.609
C -2.189 0.844 1.271
C 0.952 0.688 -0.629
C 1.624 1.591 0.094
S 1.660 0.245 -2.190
S 1.597 -1.792 -2.347
H 1.637 -1.255 0.580
H 0.604 -2.572 1.397
H -2.562 1.788 1.654
H -2.902 0.421 0.565
H -2.021 0.145 2.084
H 2.610 1.908 -0.211
H 1.176 2.038 0.968
H 0.346 -1.902 -2.823

Saddle point (Å), 46.4 kcal/mol above the start
C -0.399 -1.364 0.766
N -1.020 -0.986 -0.364
C -0.632 0.189 -0.828
Cl -1.522 0.754 -2.213
O -1.374 1.266 0.491
C -1.193 0.847 1.703
C 0.795 0.649 -0.863
C 1.315 1.650 -0.150
S 1.808 -0.062 -2.141
S 1.780 -2.081 -1.831
H 0.653 -1.129 0.934
H -0.742 -2.298 1.199
H -2.094 0.722 2.308
H -0.888 -0.437 1.622
H -0.304 1.192 2.244
H 2.362 1.898 -0.254
H 0.691 2.251 0.492
H 0.666 -2.368 -2.521

Product (Å), 1.1 kcal/mol from the start
C 0.406 -1.147 1.312
N -0.643 -0.893 0.337
C -0.397 -0.223 -0.695
Cl -1.696 -0.014 -1.856
O -1.097 1.798 2.056
C -2.121 1.274 1.688
C 0.857 0.460 -1.092
C 1.362 1.454 -0.357
S 1.603 0.014 -2.629
S 1.486 -2.028 -2.611
H 1.412 -1.008 0.918
H 0.286 -2.167 1.667
H -2.586 1.523 0.723
H 0.262 -0.473 2.157
H -2.636 0.521 2.303
H 2.283 1.939 -0.646
H 0.836 1.809 0.522
H 0.286 -2.146 -3.204

Bond lengths, start to saddle to product (Å; atoms in order): C3-O5 1.37, 1.86, 3.49; C6-H14 1.09, 1.32, 2.99; C1-H14 4.12, 1.35, 1.09